Isomers by computed energy, kcal/mol (gas phase, no zero-point energy; best shapes found; ±0.3 kcal/mol)

CC1=CC(=O)CCO1  0.0
CCOC(C)=C=C=O  32.1
CC#CC(=O)CCO  34.2
CC1=C=C(O)CCO1  49.8

C=C1C=CC(C(C)=N)=C1  0.0
CC(=N)C1=CC2=C(C1)C2  62.4
CC(N)=C1C=C2CC2=C1  63.4